Calculated reactions, lowest barriers found (gas phase, no zero-point energy; reactants and products apart; closed-shell steps only)

Reactant: O=C1O[C@H]2NC[C@@]12O
Product: O=C=O.OC1=CNC1
Barrier: 13 ± 1 kcal/mol
Reaction energy: -6 ± 1 kcal/mol

Reactant: O=C1O[C@H]2NC[C@@]12O
Product: O=C=C(O)CNC=O
Barrier: 28 ± 1 kcal/mol
Reaction energy: -7 ± 1 kcal/mol

Reactant: O=C1O[C@H]2NC[C@@]12O
Product: C=[NH+]C1OC([O-])=C1O
Barrier: 57 ± 2 kcal/mol
Reaction energy: 45 ± 1 kcal/mol

Reactant: O=C1O[C@H]2NC[C@@]12O
Product: O=CC1(O)CN1.[C-]#[O+]
Barrier: 63 ± 1 kcal/mol
Reaction energy: 7 ± 1 kcal/mol

Reactant: O=C1O[C@H]2NC[C@@]12O
Product: O=C1CNCOC1=O
Barrier: 74 ± 1 kcal/mol
Reaction energy: -22 ± 1 kcal/mol

Reactant: CPOCF.FC1(CS)CN1
Product: C[PH]1(OCF)CC(F)(CS)N1
Barrier: 52 ± 2 kcal/mol
Reaction energy: -34 ± 1 kcal/mol

Reactant: C#CC(CC=O)C(C)C
Product: C=COC=C=CC(C)C
Barrier: 51 ± 1 kcal/mol
Reaction energy: 17 ± 1 kcal/mol

Reactant: C#CC(CC=O)C(C)C
Product: C=C=CC(C)C.C=C=O
Barrier: 68 ± 1 kcal/mol
Reaction energy: 20 ± 1 kcal/mol

Reactant: C#CC(CC=O)C(C)C
Product: CC(C)C1=C=COCC1
Barrier: 69 ± 1 kcal/mol
Reaction energy: 20 ± 1 kcal/mol

Reactant: C#CC(CC=O)C(C)C
Product: C#CC(/C=C/O)C(C)C
Barrier: 70 ± 1 kcal/mol
Reaction energy: 8 ± 1 kcal/mol

Reactant: C#CC(CC=O)C(C)C
Product: C=C1[C@H](C=O)[C@H]1C(C)C
Barrier: 79 ± 2 kcal/mol
Reaction energy: 0 ± 1 kcal/mol

Reactant: C#CC(CC=O)C(C)C
Product: CC(C)C1=C=CC(O)C1
Barrier: 83 ± 1 kcal/mol
Reaction energy: 38 ± 2 kcal/mol

Reactant: C#CC(CC=O)C(C)C
Product: CC(C)C1=C=COC=C1.[H][H]
Barrier: 114 ± 1 kcal/mol
Reaction energy: 50 ± 1 kcal/mol

Reactant: O=CC1(F)NS1.S=C1NOCO1
Product: O[C@H](SC1=NOCO1)[C@]1(F)NS1
Barrier: 4 ± 1 kcal/mol
Reaction energy: -15 ± 1 kcal/mol

Reactant: NC(O)C1(NCl)CC1
Product: N=C(CCCl)C(N)O
Barrier: 39 ± 1 kcal/mol
Reaction energy: -39 ± 1 kcal/mol

Reactant: NC(O)C1(NCl)CC1
Product: C=C.Cl.N#CC(N)O
Barrier: 40 ± 1 kcal/mol
Reaction energy: -4 ± 1 kcal/mol

Reactant: NC(O)C1(NCl)CC1
Product: N[C@H](O)[C@]1(Cl)CCN1
Barrier: 40 ± 1 kcal/mol
Reaction energy: -28 ± 1 kcal/mol

Reactant: NC(O)C1(NCl)CC1
Product: N.O=CC1(NCl)CC1
Barrier: 42 ± 1 kcal/mol
Reaction energy: 9 ± 1 kcal/mol

Reactant: NC(O)C1(NCl)CC1
Product: N[C@H](O)[C@@]1(Cl)CCN1
Barrier: 42 ± 1 kcal/mol
Reaction energy: -28 ± 1 kcal/mol

Reactant: NC(O)C1(NCl)CC1
Product: N=CC1(NCl)CC1.O
Barrier: 55 ± 1 kcal/mol
Reaction energy: 12 ± 1 kcal/mol

Reactant: NC(O)C1(NCl)CC1
Product: N[C@H]1CC[C@@]1(O)NCl
Barrier: 82 ± 1 kcal/mol
Reaction energy: -6 ± 1 kcal/mol

Reactant: C=C[C@H]1[C@H](C)SBN1C
Product: C=NBSC(C)/C=C/C
Barrier: 60 ± 1 kcal/mol
Reaction energy: 23 ± 1 kcal/mol

Reactant: C=C[C@H]1[C@H](C)SBN1C
Product: C=CSBN(C)/C=C/C
Barrier: 64 ± 1 kcal/mol
Reaction energy: 20 ± 1 kcal/mol

Reactant: C=C[C@H]1[C@H](C)SBN1C
Product: C=CC(C=C)N(C)BS
Barrier: 73 ± 1 kcal/mol
Reaction energy: 23 ± 1 kcal/mol

Reactant: C=C[C@H]1[C@H](C)SBN1C
Product: C=C/C(=C\C)N(C)BS
Barrier: 83 ± 1 kcal/mol
Reaction energy: 14 ± 1 kcal/mol

Reactant: C/C(N)=C(\F)C#CCN
Product: CC(=N)C(F)=C=CCN
Barrier: 44 ± 1 kcal/mol
Reaction energy: 0 ± 1 kcal/mol

Reactant: C/C(N)=C(\F)C#CCN
Product: C=C([NH3+])C(F)=C=[C-]CN
Barrier: 77 ± 1 kcal/mol
Reaction energy: 58 ± 1 kcal/mol

Reactant: C/C(N)=C(\F)C#CCN
Product: C#C/C(F)=C(/C)N.C=N
Barrier: 78 ± 1 kcal/mol
Reaction energy: 25 ± 1 kcal/mol

Reactant: C/C(N)=C(\F)C#CCN
Product: CC(N)=C=C=C=CN.F
Barrier: 80 ± 1 kcal/mol
Reaction energy: 24 ± 1 kcal/mol

Reactant: CCO/C(=N/O)N(C)C(O)S
Product: CCO/C(=N/O)N(C)C=O.S
Barrier: 27 ± 1 kcal/mol
Reaction energy: -3 ± 1 kcal/mol

Reactant: CCO/C(=N/O)N(C)C(O)S
Product: CCO/C(=N/O)N(C)C=S.O
Barrier: 37 ± 1 kcal/mol
Reaction energy: -1 ± 1 kcal/mol

Reactant: CCO/C(=N/O)N(C)C(O)S
Product: CCO/C(=N/O)NC.OC=S
Barrier: 39 ± 1 kcal/mol
Reaction energy: 7 ± 1 kcal/mol

Reactant: CCO/C(=N/O)N(C)C(O)S
Product: CCO/C(=N/O)NC.O=CS
Barrier: 42 ± 1 kcal/mol
Reaction energy: 6 ± 1 kcal/mol

Reactant: CCO/C(=N/O)N(C)C(O)S
Product: CCO/C(=N/C)NO.OC=S
Barrier: 42 ± 1 kcal/mol
Reaction energy: 12 ± 1 kcal/mol

Reactant: CCO/C(=N/O)N(C)C(O)S
Product: C=C.CN(/C(O)=N\O)C(O)S
Barrier: 66 ± 1 kcal/mol
Reaction energy: 19 ± 1 kcal/mol

Reactant: CC(O)C[SiH2]N
Product: C=CC.N[SiH2]O
Barrier: 32 ± 1 kcal/mol
Reaction energy: -12 ± 1 kcal/mol

Reactant: CC(O)C[SiH2]N
Product: C/C=C\[SiH2]N.O
Barrier: 65 ± 1 kcal/mol
Reaction energy: 15 ± 1 kcal/mol

Reactant: CC(O)C[SiH2]N
Product: C/C=C/[SiH2]N.O
Barrier: 65 ± 1 kcal/mol
Reaction energy: 12 ± 1 kcal/mol

Reactant: CC(O)C[SiH2]N
Product: C=CC[SiH2]N.O
Barrier: 69 ± 1 kcal/mol
Reaction energy: 14 ± 1 kcal/mol

Reactant: CC(O)C[SiH2]N
Product: C.N[SiH2]CC=O
Barrier: 85 ± 1 kcal/mol
Reaction energy: 8 ± 1 kcal/mol

Reactant: C=CCC=C=S.N[C@]12CC[C@H]1C2
Product: C=CC[C@@H]([C-]=S)[NH2+][C@]12CC[C@H]1C2
Barrier: 49 ± 1 kcal/mol
Reaction energy: 39 ± 1 kcal/mol

Reactant: Cl/C=C\Cl.O=C1CNNS1
Product: O=C1CNN[C@H](Cl)[C@H](Cl)S1
Barrier: 44 ± 1 kcal/mol
Reaction energy: -25 ± 1 kcal/mol

Reactant: Cl/C=C\Cl.O=C1CNNS1
Product: ClCC(Cl)OC1=CNNS1
Barrier: 48 ± 1 kcal/mol
Reaction energy: 3 ± 1 kcal/mol

Reactant: Cl/C=C\Cl.O=C1CNNS1
Product: O=C1CNN(C(Cl)CCl)S1
Barrier: 53 ± 1 kcal/mol
Reaction energy: -23 ± 1 kcal/mol

Reactant: Cl/C=C\Cl.O=C1CNNS1
Product: OC1(/C(Cl)=C/Cl)CNNS1
Barrier: 69 ± 1 kcal/mol
Reaction energy: -6 ± 1 kcal/mol

Reactant: C=C(CCC)C(=N)OC
Product: C=C(C#N)CCC.CO
Barrier: 63 ± 1 kcal/mol
Reaction energy: 12 ± 1 kcal/mol

Reactant: C=C(CCC)C(=N)OC
Product: CCCC1(C)N=C1OC
Barrier: 77 ± 2 kcal/mol
Reaction energy: 27 ± 1 kcal/mol

Reactant: C=C(CCC)C(=N)OC
Product: COC(N)=C1CCCC1
Barrier: 79 ± 1 kcal/mol
Reaction energy: 0 ± 1 kcal/mol

Reactant: C=C(CCC)C(=N)OC
Product: COC(=N)C1CCCC1
Barrier: 101 ± 1 kcal/mol
Reaction energy: -13 ± 1 kcal/mol

Reactant: C=C(CCC)C(=N)OC
Product: C=CCCC.COC#N
Barrier: 106 ± 1 kcal/mol
Reaction energy: 31 ± 1 kcal/mol